Easiest reactions found, calculated (electronic energies, gas phase; products apart; closed-shell steps only; machine-learned potential, ±0.6 kcal/mol)

**C=C(C)N(CC)CBr**

| product | barrier (kcal/mol) | reaction energy (kcal/mol) |
|---|---|---|
| C=C(C)Br.C=NCC | 59.8 | 24.2 |
| C=C([CH2-])[NH+](CC)CBr | 77.7 | 67.3 |
| C=C.C=C(C)NCBr | 84.2 | 21.0 |